Calculated barriers (gas phase, no zero-point energy; closed-shell steps only; from a machine-learned potential)

Start: C[C@H]1[C@H]2C=CCN12

| product | barrier (kcal/mol) |
|---|---|
| CC1C=CCC=N1 | 41.9 ± 0.5 |
| C/C=[N+]1\[CH-]C=CC1 | 45.1 ± 2.1 |
| CC1C=CC=CN1 | 47.4 ± 0.5 |
| C=CN1C=CCC1 | 48.0 ± 0.5 |
| CC1C=CC=NC1 | 76.9 ± 0.5 |

* * *

Start: C[C@H](CF)[C@@H]1CCNC1

| product | barrier (kcal/mol) |
|---|---|
| C=C(C)C1CCNC1.F | 63.0 ± 0.6 |
| CC(CF)[C-]1CC[NH2+]C1 | 73.2 ± 0.6 |
| C=NCCCC(C)CF | 104.3 ± 0.6 |
| C=NC[C@@H](C)[C@H](C)CF | 105.3 ± 0.6 |